Computed reactions, easiest found (gas phase, electronic energies; relative to separate molecules; machine-learned potential, ±4 kJ/mol)

product, barrier, reaction energy (kJ/mol)

# N/C=C\OO.N=C=NC(=O)N1OO1
N=C1N=C(N2OO2)O[C@@H](OO)[C@H]1N	81	-123